Easiest reactions found, calculated (gas phase, electronic energies; reactants and products apart; closed-shell steps only)

reactant: C#COC(C)Cl.OC1CNSN1
product: C=C(O[C@H]1CNSN1)O[C@H](C)Cl
barrier: 1.80 ± 0.04 eV
reaction energy: -1.93 ± 0.04 eV

reactant: C#COC(C)Cl.OC1CNSN1
product: C[C@H](Cl)O[C]C[C@]1(O)CNSN1
barrier: 2.25 ± 0.09 eV
reaction energy: -0.32 ± 0.04 eV

reactant: C=C(CO)N(O)C(N)(F)F
product: C=C(CO)N(O)C(=N)F.F
barrier: 1.84 ± 0.03 eV
reaction energy: 0.67 ± 0.03 eV

reactant: C=C(CO)N(O)C(N)(F)F
product: C/C(CO)=N/O.N=C(F)F
barrier: 1.92 ± 0.03 eV
reaction energy: 0.29 ± 0.03 eV

reactant: C=C(CO)N(O)C(N)(F)F
product: C/C(CO)=N\O.N=C(F)F
barrier: 2.01 ± 0.03 eV
reaction energy: 0.23 ± 0.03 eV

reactant: C=C(CO)N(O)C(N)(F)F
product: NC(F)(F)N=C(CO)CO
barrier: 2.32 ± 0.09 eV
reaction energy: -1.68 ± 0.03 eV

reactant: C=C(CO)N(O)C(N)(F)F
product: C=C(CO)NO.N=C(F)F
barrier: 2.49 ± 0.03 eV
reaction energy: 0.93 ± 0.03 eV

reactant: O[C@H]1COC[C@@H]1OCF
product: OC1C=COC1.OCF
barrier: 3.06 ± 0.03 eV
reaction energy: 0.63 ± 0.03 eV

reactant: O[C@H]1COC[C@@H]1OCF
product: FCOC1=CCOC1.O
barrier: 3.24 ± 0.03 eV
reaction energy: 0.64 ± 0.03 eV

reactant: O[C@H]1COC[C@@H]1OCF
product: FCOC1C=COC1.O
barrier: 3.28 ± 0.03 eV
reaction energy: 0.38 ± 0.03 eV

reactant: O[C@H]1COC[C@@H]1OCF
product: O=CCOCCOCF
barrier: 3.88 ± 0.03 eV
reaction energy: 0.50 ± 0.03 eV

reactant: O[C@H]1COC[C@@H]1OCF
product: COCC(C=O)OCF
barrier: 3.90 ± 0.03 eV
reaction energy: 0.50 ± 0.03 eV

reactant: C#CCSN.NC[Si]1(N)CN1
product: NC/C(=C\[Si]1(N)CN1)CSN
barrier: 2.27 ± 0.04 eV
reaction energy: -1.85 ± 0.03 eV